Computed reactions and their energies (gas phase, electronic energies; relative to separate molecules; ±0.02 eV)

# C#CCCN=C=S.N

| product | reaction energy (eV) |
|---|---|
| C#CCC/N=C(\N)S | -0.17 |
| [NH3+]/C=[C-]/CCN=C=S | 1.53 |
| N/C=C\CCN=C=S | -1.45 |